Calculated barriers for different R in [R]C=C[N+](=O)[O-] with silane (addition) (electronic energies, gas phase; relative to separate molecules; lowest routes found; machine-learned potential, ±3 kJ/mol)

R = ethynyl: C#C/C=C/[N+](=O)[O-].[SiH4] → C#CC/C=[N+](/[O-])O[SiH3]

R,barrier / kJ/mol,reaction energy / kJ/mol
dimethylamino,115,-123
methoxy,125,-140
methylthio,126,-163
H,129,-177
dimethylphosphino,135,-169
ethynyl,137,-158